Computed reactions and their energies (gas phase, no zero-point energy; relative to separate molecules; ±0.9 kcal/mol)

reaction, reaction energy (kcal/mol)
O/C=C\NS.O/N=c1/ccnns1>>O/N=C1\SN=NC[C@@H]1[C@H](O)/C=N\S  -22.1
O/C=C\NS.O/N=c1/ccnns1>>O/N=C1\SN=NC[C@@H]1[C@@H](O)/C=N\S  -20.3